Isomers by computed energy, kJ/mol (gas phase, no zero-point energy; best shapes found; machine-learned potential)

isomer,energy
CC(O)CP(=O)(O)O,0
CC1CP(O)(O)(O)O1,66 ± 2
CC(O)CP(=O)([O-])[OH2+],121 ± 2
CC(O)C=P(O)(O)O,169 ± 2

---

isomer,energy
C/C=C/C(C)NC(=O)Cl,0
C=CCC(C)NC(=O)Cl,6 ± 3
C[C@H]1C[C@@H](C)N=C(Cl)O1,24 ± 3
CC(=O)CC(C)/N=C/Cl,53 ± 3
C/C=C/C(C)/N=C(\O)Cl,88 ± 3
C=CCC(C)OC(=N)Cl,90 ± 3
C=CCC(C)/N=C(\O)Cl,101 ± 3

---

isomer,energy
C[CH-]C#N,0
[CH2-]CC#N,92 ± 1
CC#C[NH-],117 ± 1
CC1[C-]=N1,163 ± 2
C=C[C-]=N,164 ± 1

---

isomer,energy
CCC/C(C=O)=C/N[SiH3],0
C=C(C=N)CCCO[SiH3],25 ± 3
[SiH3]N/C=C1/CCCOC1,42 ± 3
[SiH3]/N=C/C1CCCOC1,47 ± 3
C=C(CCC=O)CN[SiH3],62 ± 3
C=CC/C(=C/N[SiH3])CO,86 ± 3
C=C(/C=N/[SiH3])CCCO,86 ± 3
N=CC1([SiH3])CCCOC1,88 ± 3

---

isomer,energy
CC(ON)P(C#N)CCl,0
CC1ONC(=N)P1CCl,6 ± 3
C=P(Cl)(C#N)C(C)ON,57 ± 3
CC(O[NH3+])=P(=C=[N-])CCl,243 ± 3

---

isomer,energy
N#CNC1C=NCC1,0
N#C[N-][N+]1=CCCC1,97 ± 2
N=C=NN1C=CCC1,137 ± 2
N=CN1C2C=CCN21,176 ± 2

---

isomer,energy
CC/C(C=O)=C\N=O,0
CC/C(C=O)=C/N=O,2 ± 9
CCC1=CO/C1=N/O,51 ± 9
CCC1=COC1N=O,120 ± 9

---

isomer,energy
NC1=C(C2CC2)OCC1,0
CCC#CC(=N)CCO,28 ± 3
N=C(C=C1CC1)CCO,48 ± 3
NC(=C=C1CC1)CCO,135 ± 3

---

isomer,energy
N#C[CH-]F,0
FC1[C-]=N1,105 ± 1
[NH-]C#CF,139 ± 1
FC1=C[N-]1,217 ± 1
C#C[N-]F,223 ± 1

---

isomer,energy
CC[C@H]1C(=O)CN[C@@H]1C,0
CC1CCCC(=O)CN1,0
C[C@H]1NC[C@]2(O)CC[C@H]12,69 ± 3
CN[C@H](C)[C@H]1CCC1=O,85 ± 3